Calculated barriers (electronic energies, gas phase)

Reactant: C=COC1(O)C=C1
Product: C=COC(=O)C=C
Barrier: 125 ± 1 kJ/mol

Reactant: C=COC1(O)C=C1
Product: O=CCC1C=C1O
Barrier: 132 ± 1 kJ/mol

Reactant: C=COC1(O)C=C1
Product: CC=O.O=C1C=C1
Barrier: 138 ± 1 kJ/mol

Reactant: C=COC1(O)C=C1
Product: C=CO.O=C1C=C1
Barrier: 159 ± 1 kJ/mol

Reactant: C=COC1(O)C=C1
Product: C=C=O.OC1=CC1
Barrier: 195 ± 1 kJ/mol

Reactant: CSCSC(C)SC=N
Product: C=CSCSC.NC=S
Barrier: 208 ± 3 kJ/mol

Reactant: CSCSC(C)SC=N
Product: CSCSC(C)NC=S
Barrier: 228 ± 3 kJ/mol

Reactant: CSCSC(C)SC=N
Product: CSCSC(C)S.[C-]#[NH+]
Barrier: 239 ± 3 kJ/mol

Reactant: CSCSC(C)SC=N
Product: C#N.CSCSC(C)S
Barrier: 282 ± 3 kJ/mol

Reactant: CSCSC(C)SC=N
Product: C=[S+]C.CC([S-])SC=N
Barrier: 288 ± 9 kJ/mol

Reactant: CSCSC(C)SC=N
Product: C=CSC=N.CSCS
Barrier: 289 ± 9 kJ/mol

Reactant: CSCSC(C)SC=N
Product: C=S.CSC(C)SC=N
Barrier: 329 ± 3 kJ/mol

Reactant: CC/C=C(\CC)C(C)Cl
Product: C=C/C(=C/CC)CC.Cl
Barrier: 202 ± 3 kJ/mol

Reactant: CC/C=C(\CC)C(C)Cl
Product: C.C=C(/C=C/C)C(C)Cl
Barrier: 349 ± 3 kJ/mol

Reactant: C#CC1CC1=O
Product: C#CC=C.[C-]#[O+]
Barrier: 116 ± 1 kJ/mol

Reactant: C#CC1CC1=O
Product: C=C=CC=C=O
Barrier: 287 ± 1 kJ/mol

Reactant: C#CC1CC1=O
Product: C#CC(=C)C=O
Barrier: 311 ± 1 kJ/mol